Calculated reaction energies (electronic energies, gas phase; reactants and products apart; closed-shell steps only; ±0.7 kcal/mol)

product, reaction energy (kcal/mol)

From CC(=O)NC(F)F.O=CO
CC(O)(NC(F)F)OC=O	3
CC(=O)OC(O)NC(F)F	0
CC(=O)N(C(O)O)C(F)F	2
O=C(CC(O)O)NC(F)F	-3

* * *

From CSN[C@H]1C[C@@]2(CS)ON12
CSNC(=N)CC(=O)CS	-67
C=C(CS)O/N=C\NSC	-15

* * *

From CS[C@](N)(F)[C@](C)(N)Br
Br.C=C(N)C(N)(F)SC	24
CSC(=N)C(C)(N)Br.F	9
CC(N)(Br)C(=N)F.CS	17
C=C(Br)C(N)(F)SC.N	26
CC(N)(Br)C(N)=S.CF	15

* * *

From CC(C)C(=O)S.F/C=C1/NS1
CC(C)C(=O)S.FCC1=NS1	-8
CC(C)C(=S)OC1(CF)NS1	-23

* * *

From C#CCNC(C)=O.CS
C#CCNC(C)(O)SC	5

* * *

From CC1=C=COC2=CNC12C
C#C/C(C)=C(\C)NC=C=O	-31
CC1=C=COC(C=N)=C1C	-28
C=C1NC=C1OCC#CC	-1

* * *

From CC(=O)O.CC(N)=O
CC(=O)OC(C)(N)O	2
CC(=O)NC(C)(O)O	0
CC(=O)NC(C)=O.O	3

* * *

From CC1(C)C=CC(=O)C1O
C=CC(C)(C)C=O.[C-]#[O+]	19
CC(C)=CCC(=O)C=O	16
CC(C)(C=O)CC=C=O	17
CC1(C)C=CC(O)=C1O	13
CC(C)/C=C\C(=O)C=O	17

* * *

From C=CC(=C)C.NC(=O)CC(=O)O
CC1=CCC(O)(CC(N)=O)OC1	-10
C=C(C)CCOC(=O)CC(N)=O	-12
C=C(C)C(C)O/C(O)=C\C(N)=O	10
C/C=C(/C)COC(=O)CC(N)=O	-13
C=CC(C)CO/C(O)=C\C(N)=O	15
C/C=C(\C)CNC(=O)CC(=O)O	-17
C=CC(C)CNC(=O)CC(=O)O	-14

* * *

From CC(=O)NB(O)O.[SiH4]
C/C(O)=[NH+]/[BH-](O)O[SiH3]	0
CC(NB(O)O)O[SiH3]	-19
CC(=O)N([SiH3])B(O)O.[H][H]	-2
C/C(O)=[NH+]/[B-](O)(O)[SiH3]	29
O=C(C[SiH3])NB(O)O.[H][H]	5

* * *

From C#CCC(N)=O.CN(C)C
C#C/C=C(\N)O.CN(C)C	17
C#CCC(N)(O)CN(C)C	1

* * *

From CN.NC(=O)CCO
CNC(N)(O)CCO	3